Isomers, calculated energies in kcal/mol (gas phase, electronic energies; best shapes found; from a machine-learned potential, ±0.6 kcal/mol)

CC(=O)c1ccc(C(N)=O)cc1  0
CC(=O)c1ccc(C(=N)O)cc1  11
C=C(O)c1ccc(C(N)=O)cc1  12

CCC(=O)[C@H](PC)[C@@H](C)O  0
CC/C(O)=C/C(C)OPC  2
CC/C(O)=C(/PC)C(C)O  12

CC1=C(NC=N)CCOC1  0
CC1COCC/C1=N\C=N  1
C=C(C)/C(CCO)=N/C=N  10
N/C=N\[C@]12CCOC[C@H]1C2  11
C[C@H]1[C@@H]2OCC[C@]12/N=C\N  13
C[C@H]1[C@H]2OCC[C@@]12/N=C\N  15
C=C(N=C=N)C(C)COC  18
C=COCC(C)/C=N/C=N  21

CN(C)C(C)(C)C(O)F  0
C[C@H](O)[C@](C)(F)N(C)C  0
C[NH+](C)C(C)(C)[C-](O)F  67

C[S+](O)COC=O  0
CS(=O)COC=[OH+]  30
CC(O)[O+]1CS1=O  41

C=C(C)OC(C)[BH2-]C#[O+]  0
B[C@]1(C)CC(=O)[C@H](C)O1  1
CC1[BH2-]CC(CC=O)=[O+]1  19
C[C@H]1B[C@](C)(CC=O)O1  21
CC1(CC=O)[BH2-]CC=[O+]1  22

NC/C=C/C=C/Br  0
NC[C@@H]1[C@H]2[C@@H](Br)[C@H]12  25
[NH3+]C[C-]1[C@H]2C(Br)[C@H]12  94

CSC(=N)C(O)CO  0
CS/C(N)=C(/O)CO  5
CC([NH3+])([S-])C(=O)CO  9
C[SH+]/C([NH-])=C(/O)CO  65

CSc1ccc(OC(C)=O)cc1  0
C=C(O)Oc1ccc(SC)cc1  25
CSC1=CC(C(C)=O)C(=O)C=C1  25

CNC(=S)C(=N)C(C)N  0
C=N/C(S)=C(\N)C(C)N  10
C/N=C(/S)C(=N)C(C)N  14
C/N=C1/S[C@]1(N)[C@@H](C)N  17